Calculated reactions, lowest barriers found (electronic energies, gas phase; products apart; closed-shell steps only)

Start: CCC(CC)ONSC

| product | barrier (kcal/mol) | reaction energy (kcal/mol) |
|---|---|---|
| C/C=C/CC.CSNO | 64.5 ± 0.6 | 18.9 ± 0.6 |

* * *

Start: C/C=C\N(O)/C(C)=N\N

| product | barrier (kcal/mol) | reaction energy (kcal/mol) |
|---|---|---|
| C/C=C\N=C(/C)N=N.O | 24.8 ± 2.1 | -19.8 ± 0.6 |